Calculated reaction energies (electronic energies, gas phase; reactants and products apart; closed-shell steps only)

**NB1C=C=CC/C1=C\F**
  C=C=CC/C(B=N)=C\F   reaction energy 10 ± 1 kcal/mol
  N=BC=C=CC/C=C\F   reaction energy 10 ± 1 kcal/mol

**CC(C)(C)C(=N)CCO**
  C=C(N)C(C)(C)C.C=O   reaction energy 22 ± 1 kcal/mol  (loss of formaldehyde)
  C=CC(=N)C(C)(C)C.O   reaction energy 12 ± 1 kcal/mol  (loss of water)
  CC1(C)CC1(N)CCO   reaction energy 14 ± 1 kcal/mol
  CC(C)(C)[C@H]1N[C@H]1CO   reaction energy 19 ± 1 kcal/mol
  CC(C)(C)C(=N)CC=O.[H][H]   reaction energy 24 ± 1 kcal/mol  (loss of hydrogen)
  C=O.CC(=N)C(C)(C)C   reaction energy 18 ± 1 kcal/mol  (loss of formaldehyde)
  CC(C)C.N#CCCO   reaction energy 6 ± 1 kcal/mol
  CC(C)(C)C#N.CCO   reaction energy 4 ± 1 kcal/mol  (loss of ethanol)

**CC1=COC1(C)CF**
  C/C(C=O)=C(\C)CF   reaction energy -20 ± 1 kcal/mol  (ring opening)
  C/C(C=O)=C(/C)CF   reaction energy -20 ± 1 kcal/mol  (ring opening)
  C#CC.CC(=O)CF   reaction energy 14 ± 1 kcal/mol  (retro-[2+2] cycloaddition)

**CCB(O)CC.NC1(C=S)CO1**
  CCB(CC)OSCC1(N)CO1   reaction energy -3 ± 1 kcal/mol  (addition)
  CCCC(N)(C=S)OB(O)CC   reaction energy -67 ± 1 kcal/mol

**COCC(=N)C(C)C**
  COCC(N)=C(C)C   reaction energy 3 ± 1 kcal/mol  ([1,3] hydrogen shift)
  C=CC.COCC=N   reaction energy 30 ± 1 kcal/mol  (loss of propene)
  CCC(C)C(=N)CO   reaction energy -12 ± 1 kcal/mol

**C/C=C1\NS1.C=CSC(O)S**
  C[C@@H](C1=NS1)[C@H](C)S[C@@H](O)S   reaction energy -33 ± 1 kcal/mol  (addition)
  C=C[C@]1([C@H](C)S[C@H](O)S)NS1   reaction energy -36 ± 1 kcal/mol  (addition)
  C=CSC=O.CCC1=NS1.S   reaction energy -6 ± 1 kcal/mol  (loss of hydrogen sulfide)
  C/C=C1N=[SH]\1.C=CSC(O)S   reaction energy 27 ± 1 kcal/mol  ([1,2] hydrogen shift)

**NC1OC=CNP1**
  N=CPNCC=O   reaction energy 8 ± 1 kcal/mol
  NC=[PH]=[NH+]/C=C\[O-]   reaction energy 32 ± 1 kcal/mol  (ring opening)
  N=CC=O.NC=P   reaction energy 29 ± 1 kcal/mol  (retro-[4+2] cycloaddition)
  N/C=P\NCC=O   reaction energy 2 ± 1 kcal/mol
  N=CPN/C=C\O   reaction energy 9 ± 1 kcal/mol
  NC=[PH]1NC=CO1   reaction energy 15 ± 1 kcal/mol  ([1,2] shift of a group)
  N/C=P/N/C=C\O   reaction energy 11 ± 1 kcal/mol

**CC/C(Cl)=N/SN(O)S**
  CC/C(Cl)=[NH+]/[S-].O=NS   reaction energy 19 ± 1 kcal/mol
  CC/C(Cl)=N/SN=S.O   reaction energy -21 ± 1 kcal/mol  (loss of water)
  CC/C(Cl)=N/SN=O.S   reaction energy 3 ± 1 kcal/mol  (loss of hydrogen sulfide)

**CC(O)C/C=C/S**
  C=CCS.CC=O   reaction energy 16 ± 1 kcal/mol  (loss of acetaldehyde)
  CC(O)CCC=S   reaction energy 0 ± 1 kcal/mol
  C=CCS.C=CO   reaction energy 25 ± 1 kcal/mol
  C/C=C/C=C/S.O   reaction energy 9 ± 1 kcal/mol  (loss of water)
  C[C@H]1C[C@@H](CS)O1   reaction energy 6 ± 1 kcal/mol
  C[C@H]1CC[C@H](S)O1   reaction energy -12 ± 1 kcal/mol
  C=CC/C=C/S.O   reaction energy 16 ± 1 kcal/mol  (loss of water)
  C.O=CC/C=C/S   reaction energy 13 ± 1 kcal/mol  (loss of methane)

**C=C(N)C(C)(CON)SCF**
  C[C@]1(N)NOC[C@@]1(C)SCF   reaction energy -14 ± 1 kcal/mol
  CC(=N)C(C)(CON)SCF   reaction energy -2 ± 1 kcal/mol  ([1,3] hydrogen shift)
  CC1(SCF)COC=C1N.N   reaction energy -30 ± 1 kcal/mol  (loss of ammonia)

**CP1CCC(CN)C(=O)C1**
  C=N.CP1CCC=C(O)C1   reaction energy 35 ± 1 kcal/mol
  CP1CCC(CN)=C(O)C1   reaction energy 7 ± 1 kcal/mol
  CP(C)CCC(=C=O)CN   reaction energy 26 ± 1 kcal/mol

**COC1(C=S)CO1**
  C=[O+]/C(=C/[S-])OC   reaction energy 31 ± 2 kcal/mol  (ring opening)
  COC(C=O)C=S   reaction energy -14 ± 1 kcal/mol
  C=O.S/C=C1\CO1   reaction energy 23 ± 1 kcal/mol  (loss of formaldehyde)
  C=O.S/C=C1/CO1   reaction energy 23 ± 1 kcal/mol  (loss of formaldehyde)
  COC(=C=S)CO   reaction energy -3 ± 1 kcal/mol